Calculated relative energies of isomers, kcal/mol (gas phase, no zero-point energy; best shapes found; ±0.6 kcal/mol)

| isomer | energy |
|---|---|
| CCC(=N)OC(F)OC | 0.0 |
| C/C=C(/N)OC(F)OC | 11.4 |
| C/C=C(\N)OC(F)OC | 11.6 |